Computed reactions and their energies (electronic energies, gas phase; products apart; closed-shell steps only)

reaction, reaction energy (kcal/mol)
C/C(CF)=C(\F)CN >> C=C(C)/C(F)=C\N.F  8.5 ± 0.6
C/C(CF)=C(\F)CN >> C/C(=C\F)CF.C=N  24.4 ± 0.6
CC1=C2C(C)CCN2CC1 >> CC1=C2C(C)CC[NH+]2C[CH-]1  48.4 ± 0.7
CC1=C2C(C)CCN2CC1 >> C[C@@H]1CCN2CC[C@@H]3C[C@]312  14.9 ± 0.7
CC1=C2C(C)CCN2CC1 >> C[C@@H]1CCN2C[C@@H]3[C@@H](C)[C@@]132  38.1 ± 0.7
CC1=C2C(C)CCN2CC1 >> CCC(C)C1=NCC=C1C  -1.4 ± 0.7
C[C@@H](S)C[C@@](F)(Cl)C#N >> C[C@@H]1C[C@@](F)(Cl)[C]NS1  34.2 ± 0.6
C[C@@H](S)C[C@@](F)(Cl)C#N >> C[C@@H]([S-])C[C@@](F)(Cl)C#[NH+]  63.6 ± 2.1
C[C@@H](S)C[C@@](F)(Cl)C#N >> CC(F)(Cl)C#N.CC=S  19.8 ± 0.6
CC1(C)C(=O)C1(C)O >> CC(=O)C(O)=C(C)C  -33.7 ± 0.3